Calculated reaction energies (gas phase, no zero-point energy; reactants and products apart; ±0.7 kcal/mol)

**C=NOC(C)C#CCCl**

| product | reaction energy (kcal/mol) |
|---|---|
| CC=C=C(CCl)CN=O | +1.8 |
| C=CC#CCCl.CN=O | +28.2 |
| C=C=C=C(C)ON=C.Cl | +21.3 |

---

**O=C1SC(Br)=CCC1(O)O**

| product | reaction energy (kcal/mol) |
|---|---|
| O=C(O)C/C=C(\S)Br.[C-]#[O+] | +2.8 |
| O.O=C1CC=C(Br)SC1=O | +16.1 |
| O=C(O)C/C=C(/Br)S[C]O | +42.3 |
| O[C@]12CC=C(Br)S[C@@]1(O)O2 | +23.1 |
| O.O=c1sc(Br)ccc1O | +0.7 |
| O=CC(O)(O)/C=C\C(=S)Br | +28.3 |
| C/C=C(/Br)SC(=O)C(=O)O | +1.6 |

---

**CCC1OCP1**

| product | reaction energy (kcal/mol) |
|---|---|
| C=O.CCC=P | +13.8 |
| CC/C=P/CO | -5.0 |

---

**C1S[C@H]2O[C@@H]12.O=C/N=C\CCl**

| product | reaction energy (kcal/mol) |
|---|---|
| O/C=N\[C@H](CCl)[C@]12O[C@H]1CS2 | -25.4 |
| O/C=N\[C@H](CCl)[C@H]1S[C@H]2O[C@@H]12 | -24.9 |
| O/C=N\[C@@H](CCl)[C@H]1S[C@H]2O[C@@H]12 | -24.0 |